Computed reactions and their energies (gas phase, electronic energies; reactants and products apart; machine-learned potential, ±0.7 kcal/mol)

reactant: CC(=O)[C:2](F)=[CH2:1].NC1O[C:4]1=C=[CH2:3]
product: CC(=O)[C@@H:2](F)[CH2:1][C@@:4]1(C#[CH:3])O[C@H]1N
bonds: broken C3–H5; formed C1–C4, C2–H5
reaction energy: -31 kcal/mol

reactant: C=C(F)[C:1](C)=[O:2].C=C=C1OC1[NH2:3]
product: C=C=C1O[C@H]1[NH:3][C@:1](C)(C(=C)F)[OH:2]
bonds: broken N3–H4; formed C1–N3, O2–H4
reaction energy: -8 kcal/mol

reactant: CO[C@H:3]([C@:2](C)(S)/C=[N:1]\C)[NH2:4]
product: CO[CH:3]=[NH:4].C[NH:1]/C=[C:2](\C)S
bonds: broken C2–C3, N4–H5; formed N1–H5
reaction energy: 7 kcal/mol

reactant: C/N=C\[C@@](C)(S)[C@H:1]([NH2:2])[O:3]C
product: C/N=C\C(C)(S)[CH:1]=[NH:2].C[OH:3]
bonds: broken C1–O3, N2–H4; formed O3–H4
reaction energy: 15 kcal/mol

reactant: CO[C@@H](N)[C@@](C)(/[CH:2]=[N:1]\C)[SH:3]
product: CO[C@@H](N)[C@@]1(C)[C@H:2]([NH:1]C)[S:3]1
bonds: broken S3–H4; formed N1–H4, C2–S3
reaction energy: -10 kcal/mol

reactant: CO[C@@H](N)[C@:2](S)(/C=N\[CH3:1])[CH3:3]
product: COC(N)/[C:2](S)=C\N=[CH2:1].[CH4:3]
bonds: broken C1–H4, C2–C3; formed C3–H4
reaction energy: 14 kcal/mol